Loss of water, calculated (electronic energies, gas phase; products apart, ions in contact; closed-shell steps only; machine-learned potential)

barrier, reaction energy in kcal/mol
- CO/C(=C/N)N(C)O → C/N=C(/C=N)OC.O: 23.5 ± 0.6, -31.2 ± 0.6
- C=C(O)/C(NC)=C(\O)N(C)O → C=C(O)C(=N\C)/C(O)=N/C.O: 24.0 ± 2.1, -24.5 ± 0.8
- C/C(=N/O)C1C[OH+]1 → CC#[N+]C1CO1.O: 29.9 ± 0.5, -35.9 ± 0.5
- C=C/C=C(\NO)C(=C)C → C=C=CC(=N)C(=C)C.O: 48.3 ± 2.1, -13.5 ± 0.6
- C=CN(C(O)CS)N(C)C → C=CN(/C=C/S)N(C)C.O: 54.3 ± 0.7, +14.0 ± 0.7
- OCCC1=NCCO1 → C=CC1=NCCO1.O: 62.9 ± 0.6, +14.3 ± 0.6